Isomers, calculated energies in kcal/mol (gas phase, no zero-point energy; best shapes found; ±0.6 kcal/mol)

C=C1CC(C)(C)N1N  0
C#CN(N)C(C)(C)C  22
C=[C-][N+](=N)C(C)(C)C  36

---

COC1(C)C=CSC1  0
COC=C=C(C)CS  31
C#CC(C)(CS)OC  35